Calculated reactions (electronic energies, gas phase; relative to separate molecules; closed-shell steps only)

CCN1CC(N)C1=O
* C=CN.CCN=C=O, barrier 235 ± 2 kJ/mol  (retro-[2+2] cycloaddition)
* C=[N+](CC)/C([O-])=C\N, barrier 236 ± 9 kJ/mol  (ring opening)
* C=C.NC1CN=C1O, barrier 286 ± 2 kJ/mol  (loss of ethylene)
* CCNCC1NC1=O, barrier 287 ± 2 kJ/mol
* CCN1CC1N.[C-]#[O+], barrier 332 ± 2 kJ/mol  (loss of carbon monoxide)
* CCNCC(N)=C=O, barrier 340 ± 2 kJ/mol
* CC/N=C/C(N)C=O, barrier 361 ± 9 kJ/mol
* C=C.NC1CNC1=O, barrier 380 ± 2 kJ/mol  (loss of ethylene)
* CCN1CC(N)=C1O, barrier 382 ± 2 kJ/mol  ([1,3] hydrogen shift)

---

C/N=C(/CC(N)=O)C(N)=O
* C=N/C(CC(N)=O)=C(/N)O, barrier 172 ± 3 kJ/mol  ([1,5] hydrogen shift)
* C/N=C1/CC(N)(O)NC1=O, barrier 199 ± 3 kJ/mol
* C/N=C(/CC(=N)O)C(N)=O, barrier 212 ± 3 kJ/mol  ([1,3] hydrogen shift)
* C=N[C@]1(C(N)=O)C[C@@]1(N)O, barrier 315 ± 3 kJ/mol
* C/N=C/CC(N)=O.N=C=O, barrier 358 ± 3 kJ/mol  (loss of isocyanic acid)

---

COC1=C(C)C(C)(C)SCC1
* CC1(C)SCCC(=O)C1(C)C, barrier 299 ± 3 kJ/mol  ([1,3] shift of a group)
* C=C(C)/C(C)=C(\CCS)OC, barrier 300 ± 3 kJ/mol
* CO/C(CC=S)=C(\C)C(C)C, barrier 313 ± 9 kJ/mol
* C=C/C(OC)=C(/C)C(C)(C)S, barrier 330 ± 3 kJ/mol
* CC1=C=CCSC1(C)C.CO, barrier 330 ± 3 kJ/mol  (loss of methanol)
* COCC1=C(C)C(C)(C)SC1, barrier 479 ± 3 kJ/mol

---

CC1O/C1=C\N.N=CC(O)F
* C[C@H]1O[C@]1(C=N)[C@@H](N)[C@@H](O)F, barrier 96 ± 3 kJ/mol  (addition)

---

CC(N)N[SiH2]O
* C/C=N/[SiH2]O.N, barrier 209 ± 2 kJ/mol  (loss of ammonia)
* C/C=N\[SiH2]O.N, barrier 213 ± 2 kJ/mol  (loss of ammonia)
* C=CN.N[SiH2]O, barrier 266 ± 2 kJ/mol
* CC=N.N[SiH2]O, barrier 268 ± 2 kJ/mol
* C=CN[SiH2]O.N, barrier 297 ± 2 kJ/mol  (loss of ammonia)
* C.N/C=N/[SiH2]O, barrier 395 ± 2 kJ/mol  (loss of methane)

---

C/N=C(/N)CCC#N
* CNC(=N)CCC#N, barrier 185 ± 2 kJ/mol  ([1,3] hydrogen shift)

---

CCC/C=C(\N=C/O)C(C)N
* CCCC/C(=N\C=O)C(C)N, barrier 132 ± 3 kJ/mol  ([1,5] hydrogen shift)
* CCCC/C(=N/C=O)C(C)N, barrier 184 ± 3 kJ/mol
* CC/C=C\C(=N/CO)C(C)N, barrier 246 ± 3 kJ/mol  ([1,5] hydrogen shift)

---

CO[C@]1(F)CC=N[C@]1(C)F
* COC1(F)C=CN=C1C.F, barrier 254 ± 3 kJ/mol  (loss of hydrogen fluoride)

---

O=C1CCP(F)C1
* C=C1CCP(F)O1, barrier 215 ± 2 kJ/mol  ([1,3] shift of a group)
* F.O=C1C=PCC1, barrier 240 ± 2 kJ/mol  (loss of hydrogen fluoride)
* F.O=C1CC=PC1, barrier 277 ± 2 kJ/mol  (loss of hydrogen fluoride)
* OC1=CP(F)CC1, barrier 282 ± 2 kJ/mol  ([1,3] hydrogen shift)
* OC1=CCP(F)C1, barrier 300 ± 2 kJ/mol  ([1,3] hydrogen shift)

---

CC[C@H]1[C@@H]2NCNN12
* CC/C=[N+]1/[CH-]NCN1, barrier 209 ± 2 kJ/mol  (ring opening)
* CCCC1N=NCN1, barrier 275 ± 2 kJ/mol
* C=N[C@H]1[C@H](CC)N1N, barrier 279 ± 2 kJ/mol
* CC[C-]1C2NC[NH2+]N12, barrier 292 ± 2 kJ/mol  (hydrogen shift)
* C=NN1[C@@H](N)[C@@H]1CC, barrier 300 ± 3 kJ/mol
* CCC1C=NCNN1, barrier 342 ± 2 kJ/mol

---

CC1=C(C=C=S)[C@]2(Cl)C[C@H]12
* CC1=CCC(Cl)=C1C=C=S, barrier 107 ± 9 kJ/mol  (ring opening)
* C=C1/C(=C\C=S)[C@]2(Cl)C[C@H]12, barrier 150 ± 3 kJ/mol  ([1,5] hydrogen shift)
* C[C@@]12C(=S)C=C1[C@]1(Cl)C[C@H]21, barrier 161 ± 3 kJ/mol  (ring closure (ring of 4))
* C[C@]12C[C@H]1C(Cl)=C2C=C=S, barrier 182 ± 9 kJ/mol  ([1,3] shift of a group)
* C=C1CCC(Cl)=C1C=C=S, barrier 260 ± 3 kJ/mol

---

C/N=C(\C)CF
* CN/C(C)=C/F, barrier 263 ± 2 kJ/mol  ([1,3] hydrogen shift)